Computed reactions, easiest found (gas phase, no zero-point energy; relative to the pair in contact; from a machine-learned potential, ±0.5 kcal/mol)

Reactant: N.c1cc[nH+]cc1
Product: [NH3+]C1C=CNC=C1
Barrier: 15.9 kcal/mol
Reaction energy: 14.6 kcal/mol

Reactant: N.c1cc[nH+]cc1
Product: [NH3+][C@H]1N=C[C@H]2C[C@H]21
Barrier: 118.6 kcal/mol
Reaction energy: 35.6 kcal/mol